Calculated reactions, lowest barriers found (electronic energies, gas phase; reactants and products apart)

reactant: C[C@@H]1[SiH2][C@@H](Cl)[C@H]2CO[C@@H]1C2
product: C[C@H]1[C@H]2C[C@H](CO2)C[Si@@H]1Cl
barrier: 225 ± 3 kJ/mol
reaction energy: -166 ± 3 kJ/mol

reactant: C[C@@H]1[SiH2][C@@H](Cl)[C@H]2CO[C@@H]1C2
product: C[C@@H]1[SiH]=C[C@H]2CO[C@@H]1C2.Cl
barrier: 308 ± 9 kJ/mol
reaction energy: 160 ± 3 kJ/mol

reactant: C[C@@H]1[SiH2][C@@H](Cl)[C@H]2CO[C@@H]1C2
product: C[C@H]1C=C[C@H](CO)[C@H](Cl)[SiH2]1
barrier: 366 ± 3 kJ/mol
reaction energy: 45 ± 3 kJ/mol

reactant: CC1(C#CCl)C[SiH2]1
product: C=C(C)C1=C(Cl)[SiH2]1
barrier: 164 ± 2 kJ/mol
reaction energy: -91 ± 2 kJ/mol

reactant: CC1(C#CCl)C[SiH2]1
product: C[C@@]12C[Si@@H]1/C2=C/Cl
barrier: 202 ± 2 kJ/mol
reaction energy: -79 ± 2 kJ/mol

reactant: O=C[S+]1[BH2-]C1.OCN(F)Cl
product: O=COCN(F)Cl.[BH2-]1C[SH+]1
barrier: 172 ± 3 kJ/mol
reaction energy: -20 ± 3 kJ/mol

reactant: O=C[S+]1[BH2-]C1.OCN(F)Cl
product: OC(OCN(F)Cl)[S+]1[BH2-]C1
barrier: 183 ± 3 kJ/mol
reaction energy: -17 ± 3 kJ/mol